Computed barriers and reaction energies (electronic energies, gas phase; products apart; ±0.6 kcal/mol)

CNN[C:1]1([OH:2])CCC[O:3]1>>CNN[C:1](CCC[OH:3])=[O:2]
broken C1–O3, O2–H4; formed O3–H4
barrier 33 kcal/mol   reaction energy -6 kcal/mol

CN[NH:1][C:2]1(O)CCC[O:3]1>>CN/[N:1]=[C:2](\O)CCC[OH:3]
broken N1–H4, C2–O3; formed O3–H4
barrier 41 kcal/mol   reaction energy -1 kcal/mol

CN[NH:1][C:2]1([OH:3])CCCO1>>CN/[N:1]=[C:2]1\CCCO1.[OH2:3]
broken N1–H4, C2–O3; formed O3–H4
barrier 48 kcal/mol   reaction energy 12 kcal/mol

CNN[C:1]1([OH:2])OCC[CH2:3]1>>CNN[C:1](OCC[CH3:3])=[O:2]
broken C1–C3, O2–H4; formed C3–H4
barrier 75 kcal/mol   reaction energy -13 kcal/mol

CNNC1(O)C[CH2:1][CH2:2][O:3]1>>CNNC(O)(C[CH:1]=[CH2:2])[OH:3]
broken C1–H4, C2–O3; formed O3–H4
barrier 88 kcal/mol   reaction energy 9 kcal/mol

C[NH:1][NH:2][C:3]1([OH:4])CCCO1>>C[NH:1][C:3]1([NH:2][OH:4])CCCO1
broken N1–N2, C3–O4; formed N1–C3, N2–O4
barrier 88 kcal/mol   reaction energy 19 kcal/mol

NCSC1[N:2]([CH3:1])[S+:3]=C[CH:4]=[BH-:5]1>>NCSC([N:2]=[CH2:1])[BH-:5]1[S+:3]=C[CH2:4]1
broken C1–H6, N2–S3; formed S3–B5, C4–H6
barrier 42 kcal/mol   reaction energy 10 kcal/mol

C[N:1]1[S+]=CC=[BH-:2]C1[S:3][CH2:4]N>>C[N+:1]1([CH2:4]N)SC=C[BH-:2]2C1[S:3]2
broken S3–C4; formed N1–C4, B2–S3
barrier 46 kcal/mol   reaction energy 6 kcal/mol

C[C@:2]1([BH2:1])NCO[C@H:3]1C>>C[C:2]1=[NH+]CO[CH:3](C)[BH2-:1]1
broken C2–C3; formed B1–C3
barrier 12 kcal/mol   reaction energy -6 kcal/mol

C[C@@H]1OCN[C@@:2]1([BH2:1])[CH3:3]>>CC1OC[NH+]=[C:2]1[BH2-:1][CH3:3]
broken C2–C3; formed B1–C3
barrier 12 kcal/mol   reaction energy -5 kcal/mol

C[C@@H]1OCN[C@@:2]1([BH2:1])[CH3:3]>>CC1OC[NH+]=[C:2]1[CH2:3][BH3-:1]
broken B1–C2, C3–H4; formed B1–C3, B1–H4
barrier 29 kcal/mol   reaction energy 10 kcal/mol

CCO/C(=N/C=[CH2:1])[CH2:2]N>>CCOC(/N=C\[CH3:1])=[CH:2]/N
broken C2–H3; formed C1–H3
barrier 44 kcal/mol   reaction energy 5 kcal/mol

C=C/[N:1]=C(\CN)[O:2][CH2:3][CH3:4]>>C=C[NH:1]C(CN)=[O:2].[CH2:3]=[CH2:4]
broken O2–C3, C4–H5; formed N1–H5
barrier 49 kcal/mol   reaction energy 0 kcal/mol

C=C/N=[C:1](\C[NH2:2])[O:3]CC>>C=C/N=[C:1]1\C[NH:2]1.CC[OH:3]
broken C1–O3, N2–H4; formed C1–N2, O3–H4
barrier 85 kcal/mol   reaction energy 46 kcal/mol